Calculated start, saddle point and product (gas phase, no zero-point energy; from a machine-learned potential, ±0.5 kcal/mol)

C/N=C1\CCN1 → C=[NH+]C(=C)[N-]C (ring opening)

Reactant (Å):
C -1.209 -1.836 -0.354
N -0.380 -1.304 0.720
C 0.224 -0.228 0.460
C 0.289 0.800 -0.670
C 1.023 1.689 0.363
N 1.100 0.512 1.246
H -1.631 -2.786 -0.040
H -0.634 -2.008 -1.267
H -2.038 -1.165 -0.596
H 0.896 0.487 -1.516
H -0.673 1.163 -1.018
H 0.393 2.490 0.749
H 1.992 2.085 0.072
H 1.055 0.530 2.252

Transition state (Å), 53.6 kcal/mol above it:
C -1.490 -1.662 -0.174
N -0.577 -1.020 0.754
C 0.176 -0.115 0.252
C 0.243 0.511 -1.052
C 1.243 1.831 0.762
N 1.173 0.510 1.011
H -1.857 -2.584 0.270
H -1.017 -1.904 -1.132
H -2.359 -1.029 -0.383
H 1.228 0.697 -1.455
H -0.573 0.418 -1.756
H 0.338 2.398 0.640
H 2.174 2.349 0.950
H 1.705 0.027 1.717

Product (Å), at +42.0 kcal/mol:
C -1.289 -1.820 -0.072
N -0.319 -1.060 0.670
C 0.053 0.049 0.042
C -0.249 0.661 -1.141
C 1.665 1.748 0.801
N 1.010 0.663 0.935
H -1.561 -2.716 0.483
H -0.900 -2.121 -1.055
H -2.199 -1.234 -0.262
H 0.193 1.598 -1.439
H -0.965 0.208 -1.804
H 1.520 2.335 -0.091
H 2.345 2.055 1.580
H 1.102 0.063 1.754

Changing bonds at start, saddle and product (Å; atoms numbered as listed): C4-C5 1.55, 2.46, 2.94


C#C/C(C)=N\CN → C=C=C(C)/N=C/N ([1,5] hydrogen shift)

Reactant (Å):
C 2.636 -0.461 0.366
C 1.457 -0.327 0.587
C 0.044 -0.168 0.849
C -0.399 -0.358 2.267
N -0.804 0.125 -0.059
C -0.322 0.311 -1.429
N -1.384 0.422 -2.397
H 3.673 -0.577 0.167
H -1.478 -0.247 2.322
H 0.078 0.379 2.912
H -0.109 -1.344 2.627
H 0.278 1.222 -1.464
H 0.327 -0.518 -1.715
H -2.003 1.177 -2.137
H -1.943 -0.420 -2.385

Transition state (Å), 39.2 kcal/mol above it:
C 1.976 -0.392 -0.300
C 1.443 -0.358 0.867
C 0.028 -0.196 1.057
C -0.630 -0.560 2.343
N -0.696 0.219 0.055
C -0.169 0.525 -1.169
N -0.954 0.276 -2.302
H 2.938 -0.289 -0.767
H -1.710 -0.589 2.227
H -0.372 0.166 3.113
H -0.258 -1.528 2.678
H 0.423 1.437 -1.228
H 0.996 -0.325 -1.146
H -1.193 1.101 -2.828
H -1.771 -0.272 -2.086

Product (Å), at -10.7 kcal/mol:
C 2.265 -1.247 -0.414
C 1.144 -0.834 0.119
C -0.018 -0.492 0.634
C -0.376 -0.747 2.068
N -1.050 0.106 -0.128
C -0.711 1.003 -0.968
N -1.603 1.542 -1.848
H 3.142 -0.611 -0.449
H -1.272 -1.365 2.113
H -0.597 0.194 2.571
H 0.434 -1.249 2.591
H 0.313 1.367 -1.066
H 2.358 -2.243 -0.830
H -1.407 2.457 -2.209
H -2.571 1.334 -1.672

Changing bonds at start, saddle and product (Å; atoms numbered as listed): C6-H13 1.09, 1.44, 4.47; C1-H13 3.11, 1.30, 1.08